Isomers by computed energy, kcal/mol (gas phase, no zero-point energy; best shapes found; ±0.6 kcal/mol)

| isomer | energy |
|---|---|
| N=S=NC1=NC1 | 0.0 |
| [S-]/[NH+]=N\C1=NC1 | 11.6 |
| [S-]/[NH+]=N/C1=NC1 | 13.4 |
| C1N=C1N1NS1 | 32.4 |

---

| isomer | energy |
|---|---|
| CC1COBS1 | 0.0 |
| C/C=C/OBS | 17.1 |
| C=CCOBS | 21.2 |
| BOCC(C)=S | 43.3 |
| CC1C=[O+][BH2-]S1 | 46.0 |

---

| isomer | energy |
|---|---|
| CC1=NC[C@H](CCl)[C@@H]1C | 0.0 |
| C=C1[C@@H](CCl)CN[C@H]1C | 12.8 |
| C[C@@H]1N2C[C@H](Cl)C[C@@]12C | 17.6 |
| CC[C@@]1(C)N=C[C@@H]1CCl | 25.7 |
| CC1=N[C@@]1(C)[C@H](C)CCl | 31.9 |
| C=C[C@@]1(C)NC[C@@H]1CCl | 33.0 |
| C[C@@H]1N2C[C@H](CCl)[C@@]12C | 38.7 |

---

| isomer | energy |
|---|---|
| CC1(S)CNNCN1 | 0.0 |
| CC1([S-])CNNC[NH2+]1 | 16.9 |
| CC1(S)C[NH2+]N[CH-]N1 | 70.1 |

---

| isomer | energy |
|---|---|
| C[SiH](Cl)c1ccccc1 | 0.0 |
| Cl[SiH2]Cc1ccccc1 | 9.7 |
| Cl[SiH2]C=C1C=CCC=C1 | 37.4 |
| Cl[SiH]1CC12C=CCC=C2 | 56.3 |
| Cl[SiH2]CC1=C=CC=CC1 | 85.4 |

---

| isomer | energy |
|---|---|
| C/N=C(C)/C=C(/O)Cl | 0.0 |
| CNC(C)=C=C(O)Cl | 15.3 |
| C[NH2+]C(C)=C=C([O-])Cl | 33.6 |